Computed reactions, easiest found (electronic energies, gas phase; products apart)

CC1([SiH3])CN=CNC1
- CC1([SiH2-])CNC=[NH+]C1: Ea = 53.1 ± 0.6 kcal/mol, ΔE 43.4 ± 0.6 kcal/mol
- C=C(C)[SiH3].C=NC=N: Ea = 57.6 ± 0.6 kcal/mol, ΔE 40.2 ± 0.6 kcal/mol
- C=NCNCC(=C)[SiH3]: Ea = 71.6 ± 0.6 kcal/mol, ΔE 32.8 ± 0.6 kcal/mol
- CC1([SiH3])CN[C]NC1: Ea = 71.7 ± 0.6 kcal/mol, ΔE 23.0 ± 0.6 kcal/mol
- [SiH3][C@]12CN[C@H](C1)NC2: Ea = 78.5 ± 0.6 kcal/mol, ΔE 5.3 ± 0.6 kcal/mol
- C=NCC(C)([SiH3])C=N: Ea = 89.8 ± 2.1 kcal/mol, ΔE 20.2 ± 0.6 kcal/mol
- CC1CN=CN([SiH3])C1: Ea = 97.3 ± 0.6 kcal/mol, ΔE -15.4 ± 0.6 kcal/mol
- C=N/C=N\CC(C)[SiH3]: Ea = 105.6 ± 0.6 kcal/mol, ΔE 23.4 ± 0.6 kcal/mol